Easiest reactions found, calculated (gas phase, electronic energies; products apart; closed-shell steps only; ±2 kJ/mol)

Start: C=N[C@@H](C)[C@@H](C)CCl

| product | barrier (kJ/mol) | reaction energy (kJ/mol) |
|---|---|---|
| C/C=N/C.C=CCCl | 259 | +103 |
| C=NC(C)C(=C)C.Cl | 260 | +77 |